Calculated reactions, lowest barriers found (electronic energies, gas phase; reactants and products apart; closed-shell steps only)

C=C(F)C(Cl)(CC)OSC
* C=C(F)/C(=C\C)OSC.Cl, barrier 44.0 ± 0.7 kcal/mol, ΔE = 17.6 ± 0.7 kcal/mol  (loss of hydrogen chloride)
* C=C(F)C(O)(Cl)CC.C=S, barrier 54.7 ± 0.7 kcal/mol, ΔE = 9.1 ± 0.7 kcal/mol
* C=C.CSO/C(Cl)=C(\C)F, barrier 62.9 ± 0.7 kcal/mol, ΔE = 29.8 ± 0.7 kcal/mol  (loss of ethylene)
* C=C.CSO/C(Cl)=C(/C)F, barrier 68.0 ± 0.7 kcal/mol, ΔE = 30.2 ± 0.7 kcal/mol  (loss of ethylene)
* C=C(F)SC.CCC(=O)Cl, barrier 84.5 ± 2.1 kcal/mol, ΔE = -11.6 ± 0.7 kcal/mol

* * *

O=CPC1CS1.S=C/N=C/Br
* O=CP(S/C=N\CBr)C1CS1, barrier 21.4 ± 0.8 kcal/mol, ΔE = -36.5 ± 0.8 kcal/mol  (addition)
* Br[C@@H]1N=CSO[C@@H]1P[C@@H]1CS1, barrier 27.3 ± 0.8 kcal/mol, ΔE = -16.8 ± 0.8 kcal/mol  ([4+2] cycloaddition)

* * *

CN(C)c1ccc(OC(F)(F)F)s1
* CN(C)C=C=CC(=S)OC(F)(F)F, barrier 77.1 ± 0.9 kcal/mol, ΔE = 34.9 ± 0.9 kcal/mol
* CN(C)c1ccc(F)s1.O=C(F)F, barrier 82.8 ± 0.9 kcal/mol, ΔE = 12.7 ± 0.9 kcal/mol
* CN1C[C@@]12C=C[C@@H](OC(F)(F)F)S2, barrier 89.6 ± 0.9 kcal/mol, ΔE = 19.8 ± 0.9 kcal/mol

* * *

CC[C@@H]1CO[C@]1(C)CCl
* CC[C@@H]1COC[C@]1(C)Cl, barrier 50.0 ± 0.6 kcal/mol, ΔE = -15.2 ± 0.6 kcal/mol
* C=C(CCl)C(CC)CO, barrier 62.4 ± 0.6 kcal/mol, ΔE = -1.8 ± 0.6 kcal/mol
* C=O.CC/C=C(/C)CCl, barrier 63.8 ± 0.6 kcal/mol, ΔE = 14.6 ± 0.6 kcal/mol  (retro-[2+2] cycloaddition)
* CCC(CO)/C(C)=C/Cl, barrier 64.0 ± 0.6 kcal/mol, ΔE = -4.5 ± 0.6 kcal/mol
* C=CCC.CC(=O)CCl, barrier 64.7 ± 0.6 kcal/mol, ΔE = 6.3 ± 0.6 kcal/mol  (retro-[2+2] cycloaddition)
* CCC(CO)/C(C)=C\Cl, barrier 67.6 ± 0.6 kcal/mol, ΔE = -4.6 ± 0.6 kcal/mol
* CC[C-]1C[OH+]C1(C)CCl, barrier 93.5 ± 0.6 kcal/mol, ΔE = 89.7 ± 0.6 kcal/mol  (hydrogen shift)
* C=C(CC)C(C)(O)CCl, barrier 99.3 ± 0.6 kcal/mol, ΔE = -9.4 ± 0.6 kcal/mol

* * *

C#C[C@@H]1C[C@@]1(F)C#N
* C#CC(F)C(=C)C#N, barrier 62.9 ± 2.1 kcal/mol, ΔE = -8.6 ± 0.6 kcal/mol
* C#CC1C=C1C#N.F, barrier 83.0 ± 0.6 kcal/mol, ΔE = 31.4 ± 0.6 kcal/mol  (loss of hydrogen fluoride)
* C=C1[C@@H]2[C@H]1[C@@]2(F)C#N, barrier 92.0 ± 2.1 kcal/mol, ΔE = 7.1 ± 0.6 kcal/mol

* * *

C=C(Cl)C1=CCC=C=C1C
* C#C/C(C)=C(\C=C)C(=C)Cl, barrier 29.9 ± 0.7 kcal/mol, ΔE = -7.5 ± 0.7 kcal/mol  (ring opening)
* CC1=C=CCC2CC(Cl)=C12, barrier 39.1 ± 0.7 kcal/mol, ΔE = 6.7 ± 0.7 kcal/mol  (ring closure (ring of 4))
* CC1=C2[C@@H]3CC=C1C[C@]23Cl, barrier 90.6 ± 2.1 kcal/mol, ΔE = 54.6 ± 0.8 kcal/mol
* C[C@@]1(Cl)C2=CCC#C[C@]21C, barrier 97.9 ± 0.8 kcal/mol, ΔE = 47.0 ± 0.7 kcal/mol

* * *

c1csc(-c2cccs2)c1
* C=C=CC(=S)c1cccs1, barrier 105.2 ± 0.7 kcal/mol, ΔE = 44.9 ± 0.7 kcal/mol
* S=CCC#Cc1cccs1, barrier 109.8 ± 0.7 kcal/mol, ΔE = 51.9 ± 0.7 kcal/mol
* C#CCC(=S)c1cccs1, barrier 114.6 ± 0.7 kcal/mol, ΔE = 49.6 ± 0.7 kcal/mol
* C1=CC2(SC1)C1=C2SC=C1, barrier 117.6 ± 0.8 kcal/mol, ΔE = 75.2 ± 0.7 kcal/mol

* * *

C/C=C/OC(O)C(O)O
* CCC=O.O=CC(O)O, barrier 34.5 ± 0.4 kcal/mol, ΔE = 4.9 ± 0.4 kcal/mol
* C/C=C/OC(O)C=O.O, barrier 43.7 ± 0.4 kcal/mol, ΔE = 12.2 ± 0.4 kcal/mol  (loss of water)
* C/C=C/O.O=CC(O)O, barrier 45.6 ± 0.4 kcal/mol, ΔE = 13.6 ± 0.4 kcal/mol
* CCC=O.OC=C(O)O, barrier 56.2 ± 0.4 kcal/mol, ΔE = 12.2 ± 0.4 kcal/mol
* C#CC.OC(O)C(O)O, barrier 84.9 ± 0.4 kcal/mol, ΔE = 25.2 ± 0.4 kcal/mol